Computed reactions and barriers (gas phase, electronic energies; reactants and products apart; closed-shell steps only; machine-learned potential)

CS(=O)([CH2:1]B[c:2]1ccc(N)c[cH:3]1)=[O:4]>>CS1(=O)=[CH:1]B[C:2]2(C=CC(N)=C[CH2:3]2)[O:4]1
broken C1-H5; formed C2-O4, C3-H5
activation energy 70.7 ± 0.9 kcal/mol, energy change +49.8 ± 0.9 kcal/mol

* * *

CC(C)(C)[BH:1][CH2:2][C:3](C)(C)C>>CC(C)(C)[B:1]([CH3:2])[C:3](C)(C)C
broken B1-H4, C2-C3; formed B1-C3, C2-H4
activation energy 64.0 ± 0.7 kcal/mol, energy change -3.6 ± 0.7 kcal/mol

CC(C)(C)B[CH2:1][C:2](C)(C)[CH3:3]>>CC(C)(C)B[CH:1]=[C:2](C)C.[CH4:3]
broken C1-H4, C2-C3; formed C3-H4
activation energy 88.6 ± 0.7 kcal/mol, energy change +16.4 ± 0.7 kcal/mol

* * *

CC/C([NH2:1])=[C:2](\CCS)[SH:3]>>CCC(=[NH:1])[CH:2](CCS)[SH:3]
broken N1-H4, S3-H5; formed C2-H5, S3-H4
activation energy 38.9 ± 0.6 kcal/mol, energy change +1.6 ± 0.6 kcal/mol

CC/[C:1](N)=[C:2](/S)CC[SH:3]>>CC[C@@:1]1(N)[C@@H:2](S)CC[S:3]1
broken S3-H4; formed C1-S3, C2-H4
activation energy 39.0 ± 0.6 kcal/mol, energy change -11.2 ± 0.6 kcal/mol

CC/[C:1](N)=C(/S)[CH2:2][CH2:3][SH:4]>>CC[CH:1](N)C(S)=[CH2:2].[CH2:3]=[S:4]
broken C2-C3, S4-H5; formed C1-H5
activation energy 43.0 ± 0.6 kcal/mol, energy change +34.9 ± 0.6 kcal/mol

C[CH2:1]/C(N)=C(/S)[CH2:2][CH2:3]S>>C/[CH:1]=C(/N)C(S)=[CH2:2].S[CH3:3]
broken C1-H4, C2-C3; formed C3-H4
activation energy 73.3 ± 2.1 kcal/mol, energy change +26.0 ± 0.6 kcal/mol

C[CH2:1]/[C:2](=C(/S)CCS)[NH2:3]>>C[CH3:1].SCCC(S)=[C:2]=[NH:3]
broken C1-C2, N3-H4; formed C1-H4
activation energy 109.2 ± 0.7 kcal/mol, energy change +32.0 ± 0.6 kcal/mol

* * *

FC[BH:1]CO[CH3:2]>>FC[B:1]1CO[CH2:2]1.[H:3][H:4]
broken B1-H3, C2-H4; formed B1-C2, H3-H4
activation energy 47.3 ± 0.4 kcal/mol, energy change +33.4 ± 0.4 kcal/mol

CO[CH2:2][BH:1][CH2:3]F>>CO[CH:2]=[BH:1].F[CH3:3]
broken B1-C3, C2-H4; formed C3-H4
activation energy 58.6 ± 0.4 kcal/mol, energy change +52.9 ± 0.4 kcal/mol

CO[CH2:2][BH:1][CH2:3]F>>CO[CH3:2].F[CH:3]=[BH:1]
broken B1-C2, C3-H4; formed C2-H4
activation energy 59.3 ± 0.4 kcal/mol, energy change +59.0 ± 0.4 kcal/mol

COC[BH:1][CH2:2][F:3]>>COC[B:1]([CH3:2])[F:3]
broken B1-H4, C2-F3; formed B1-F3, C2-H4
activation energy 82.4 ± 0.4 kcal/mol, energy change -60.0 ± 0.4 kcal/mol

* * *

C[C@H](O)[C@@]1(C)C[C@@H:1]([SiH3])[C@:2]1(C)[OH:3]>>C[C@H](O)[C@@](C)(C[CH2:1][SiH3])[C:2](C)=[O:3]
broken C1-C2, O3-H4; formed C1-H4
activation energy 73.6 ± 0.8 kcal/mol, energy change -14.0 ± 0.8 kcal/mol

* * *

C=C(C)C(=[O:1])[O:2][CH2:3][CH2:4]C>>C=C(C)C([OH:1])=[O:2].C[CH:4]=[CH2:3]
broken O2-C3, C4-H5; formed O1-H5
activation energy 54.3 ± 0.4 kcal/mol, energy change +15.4 ± 0.4 kcal/mol

CC[CH2:4][O:3][C:2](=O)C(C)=[CH2:1]>>CC([CH3:1])=[C:2]=O.CC[CH:4]=[O:3]
broken C2-O3, C4-H5; formed C1-H5
activation energy 69.2 ± 0.4 kcal/mol, energy change +31.1 ± 0.4 kcal/mol

CCCO[C:3]([C:2](C)=[CH2:1])=[O:4]>>CCCO[C@@:3]12[CH2:1][C@:2]1(C)[O:4]2
formed C1-C3, C2-O4
activation energy 90.8 ± 0.4 kcal/mol, energy change +76.9 ± 0.4 kcal/mol

* * *

CO[C@H:1]([S:2]C)[C@H:3](C)[F:4]>>CO[C@H:1]([C@@H:3](C)[S:2]C)[F:4]
broken C1-S2, C3-F4; formed C1-F4, S2-C3
activation energy 56.9 ± 0.6 kcal/mol, energy change -6.6 ± 0.6 kcal/mol

CO[C@H](SC)[C@H:1]([CH3:2])[F:3]>>COC(SC)[CH:1]=[CH2:2].[FH:3]
broken C1-F3, C2-H4; formed F3-H4
activation energy 61.6 ± 0.6 kcal/mol, energy change +17.0 ± 0.6 kcal/mol

CO[C@H:1](SC)[C@H:2](C)[F:3]>>CO/[C:1](SC)=[CH:2]\C.[FH:3]
broken C1-H4, C2-F3; formed F3-H4
activation energy 64.4 ± 0.6 kcal/mol, energy change +11.9 ± 0.6 kcal/mol

CO[C@H:1]([S:2]C)[C@H:3](C)F>>CO/[CH:1]=[C:3](\C)F.C[SH:2]
broken C1-S2, C3-H4; formed S2-H4
activation energy 67.2 ± 0.6 kcal/mol, energy change +25.1 ± 0.6 kcal/mol

CS[C@@H:2]([O:1]C)[C@H:3](C)F>>CS/[CH:2]=[C:3](/C)F.C[OH:1]
broken O1-C2, C3-H4; formed O1-H4
activation energy 73.4 ± 0.6 kcal/mol, energy change +16.5 ± 0.6 kcal/mol

C[C@H](F)[C@H:3]([O:2][CH3:1])[S:4]C>>CC(F)[CH:3]=[O:2].C[S:4][CH3:1]
broken C1-O2, C3-S4; formed C1-S4
activation energy 73.5 ± 0.6 kcal/mol, energy change +6.4 ± 0.6 kcal/mol

* * *

C/[CH:1]=C(\N)N=[S:2].F/[CH:3]=[CH:4]/C1BC1>>C[C@H:1]1C(N)=N[S:2][C@@H:4]([C@H]2BC2)[C@@H:3]1F
formed C1-C3, S2-C4
activation energy 13.2 ± 2.2 kcal/mol, energy change -65.0 ± 2.2 kcal/mol